Isomers, calculated energies in kcal/mol (gas phase, no zero-point energy; best shapes found; from a machine-learned potential)

isomer,energy
C=C(/C=C/Cl)OCCl,0.0
ClCOC1=CC(Cl)C1,7.8 ± 0.6
ClCOC1(Cl)C=CC1,10.3 ± 0.6

---

isomer,energy
CNC(=O)OCC=N,0.0
C=N[C@@H]1OC[C@H](N)O1,24.2 ± 0.6
CN1N=CCOC1O,34.7 ± 0.6
CN1NC=COC1O,40.3 ± 0.6
CN1N[C@H]2CO[C@@H]1O2,41.0 ± 0.6
CNNC1CO[C]O1,68.5 ± 0.6
CN1[NH2+][C@H]2[CH-]O[C@@H]1O2,110.8 ± 0.6

---

isomer,energy
C=C1C=NCCS1,0.0
C=C1CN=CCS1,4.1 ± 0.5
C=NC(=C)C(C)=S,16.8 ± 0.5
C=NC1CSC1=C,21.5 ± 0.5
C#CSC/C=N/C,38.0 ± 0.5

---

isomer,energy
C[C@H]1C[C@@](O)(F)C(=O)S1,0.0
CC(C)SC(=O)C(=O)F,9.2 ± 0.6
CC1(C)SC(=O)C1(O)F,12.6 ± 0.6
CC(C)OC(=S)C(=O)F,18.4 ± 0.6

---

isomer,energy
C[C@H]1CC[C@H]2C(=NO1)C[C@@H]2O,0.0
CCCCC1=C(O)C/C1=N\O,2.2 ± 2.2
CCCC/C(C=O)=C(/C)N=O,6.0 ± 2.1
CCC/C=C1/C(=N\O)CC1O,6.1 ± 2.1
CCCC/C=C(/CC=O)N=O,8.4 ± 2.1
CCCCC1=C(N=O)CC1O,23.6 ± 2.1

---

isomer,energy
C=CN1/C(=C\N=O)OCC1N,0.0
C=CN(C#CN=O)C(N)CO,47.4 ± 0.8
C=CN1[C][C@H](N=O)OC[C@H]1N,50.5 ± 0.8